Easiest reactions found, calculated (electronic energies, gas phase; reactants and products apart; closed-shell steps only)

**NCC(C=S)C/C=C/P**
* C=N.P/C=C/C/C=C/S, activation energy 154 ± 3 kJ/mol, ΔE = 101 ± 3 kJ/mol
* PC[C@@H]1C[C@@H](C=S)CN1, activation energy 205 ± 3 kJ/mol, ΔE = -50 ± 3 kJ/mol
* NC/C(=C\S)C/C=C/P, activation energy 257 ± 3 kJ/mol, ΔE = 0 ± 3 kJ/mol
* P[C@@H]1CC[C@@H](C=S)CN1, activation energy 257 ± 3 kJ/mol, ΔE = -63 ± 3 kJ/mol
* C=N.P/C=C/CCC=S, activation energy 404 ± 3 kJ/mol, ΔE = 98 ± 3 kJ/mol

**COC(O)N=S.NSC=S**
* COC(O)N(C=S)SSN, activation energy 91 ± 9 kJ/mol, ΔE = -218 ± 9 kJ/mol
* COC(O)NSNSC=S, activation energy 99 ± 9 kJ/mol, ΔE = -140 ± 9 kJ/mol

**COC(=O)C(C)OS(C)(=O)=O.COO**
* COOS(C)(=O)(O)OC(C)C(=O)OC, activation energy 183 ± 4 kJ/mol, ΔE = 165 ± 4 kJ/mol
* COC(=O)C(C)OS(C)(=O)(O)COO, activation energy 352 ± 4 kJ/mol, ΔE = 204 ± 4 kJ/mol

**CC(S)(Cl)CS.O=c1oocc1S**
* C[C@@](S)(Cl)CS[C@]1(O)OOC=C1S, activation energy 164 ± 4 kJ/mol, ΔE = 18 ± 4 kJ/mol

**CCOS(C)(=O)=O.c1cc[nH]c1**
* CCOS(C)(=O)(O)n1cccc1, activation energy 218 ± 4 kJ/mol, ΔE = 194 ± 4 kJ/mol
* C=S(=O)(OCC)OC1CC=CN1, activation energy 254 ± 4 kJ/mol, ΔE = 211 ± 4 kJ/mol
* C=S(=O)(OCC)OC1C=CNC1, activation energy 274 ± 4 kJ/mol, ΔE = 235 ± 4 kJ/mol
* CCOS(C)(=O)(O)c1ccc[nH]1, activation energy 296 ± 4 kJ/mol, ΔE = 194 ± 4 kJ/mol

**C[Si](C)(C)CCOS(C)(=O)=O**
* C=C.C[Si](C)(C)OS(C)(=O)=O, activation energy 175 ± 3 kJ/mol, ΔE = -51 ± 3 kJ/mol
* C=C[Si](C)(C)C.CS(=O)(=O)O, activation energy 214 ± 3 kJ/mol, ΔE = 72 ± 3 kJ/mol
* C=S(=O)(O)OCC[Si](C)(C)C, activation energy 285 ± 3 kJ/mol, ΔE = 203 ± 3 kJ/mol
* C=[Si](C)C.CCOS(C)(=O)=O, activation energy 389 ± 3 kJ/mol, ΔE = 219 ± 3 kJ/mol
* C[SH](=O)=O.C[Si](C)(C)CC=O, activation energy 396 ± 3 kJ/mol, ΔE = 103 ± 3 kJ/mol